Calculated reactions, lowest barriers found (electronic energies, gas phase; reactants and products apart; closed-shell steps only; machine-learned potential)

reactant: CC(C)=C=C=S.FC1=C2CC12Br
product: CC(=C=C=S)CC1CC(Br)=C1F
reaction energy: -307 ± 4 kJ/mol
barrier: 33 ± 4 kJ/mol

reactant: C/C(=C/N)C(C)(C)C
product: C.CC(C)=C(C)C=N
reaction energy: 47 ± 2 kJ/mol
barrier: 276 ± 2 kJ/mol

reactant: C/C(=C/N)C(C)(C)C
product: CC(C=N)C(C)(C)C
reaction energy: -17 ± 2 kJ/mol
barrier: 303 ± 2 kJ/mol

reactant: C/C(=C/N)C(C)(C)C
product: CC(C)(C)C1(C)CN1
reaction energy: 38 ± 2 kJ/mol
barrier: 312 ± 2 kJ/mol

reactant: C/C(=C/N)C(C)(C)C
product: C=C(CN)C(C)(C)C
reaction energy: 13 ± 2 kJ/mol
barrier: 317 ± 2 kJ/mol

reactant: C=CSC(=C=S)ON
product: NOC1=C([S-])CC=[S+]1
reaction energy: -27 ± 9 kJ/mol
barrier: 92 ± 2 kJ/mol

reactant: C=C=C1CCN1C
product: C=NCCC#CC
reaction energy: -51 ± 2 kJ/mol
barrier: 205 ± 2 kJ/mol

reactant: C=C=C1CCN1C
product: C=C1CC/C1=N/C
reaction energy: -90 ± 2 kJ/mol
barrier: 215 ± 9 kJ/mol

reactant: [BH3-]N(C#[O+])CCC#N
product: BN(C=O)CCC#N
reaction energy: -162 ± 2 kJ/mol
barrier: 40 ± 3 kJ/mol

reactant: [BH3-]N(C#[O+])CCC#N
product: [BH3-][N+](=C)C(=O)N=C=C
reaction energy: 122 ± 2 kJ/mol
barrier: 213 ± 3 kJ/mol

reactant: [BH3-]N(C#[O+])CCC#N
product: BNCCC#N.[C-]#[O+]
reaction energy: -124 ± 2 kJ/mol
barrier: 248 ± 2 kJ/mol

reactant: NOCNOC(Cl)CCl
product: Cl.NOCNO/C=C/Cl
reaction energy: 106 ± 3 kJ/mol
barrier: 217 ± 3 kJ/mol

reactant: NOCNOC(Cl)CCl
product: N=CON.OC(Cl)CCl
reaction energy: -116 ± 3 kJ/mol
barrier: 259 ± 3 kJ/mol

reactant: NOCNOC(Cl)CCl
product: NCON.O=C(Cl)CCl
reaction energy: -129 ± 3 kJ/mol
barrier: 315 ± 3 kJ/mol

reactant: CC1=CCC1Cl.CN(N)C=C=S
product: CN(N)[C@@H](C=S)[C@]1(C)C=C[C@@H]1Cl
reaction energy: -94 ± 4 kJ/mol
barrier: 170 ± 9 kJ/mol

reactant: CC1=CCC1Cl.CN(N)C=C=S
product: C=C1[C@H](Cl)C[C@@H]1[C@H](C=S)N(C)N
reaction energy: -103 ± 4 kJ/mol
barrier: 178 ± 4 kJ/mol

reactant: C=C(C)C[C@@H]1CO[C@@H]1CO
product: C=CCC(=C)C.O=CCO
reaction energy: 26 ± 2 kJ/mol
barrier: 287 ± 2 kJ/mol

reactant: C=C(C)C[C@@H]1CO[C@@H]1CO
product: C=C(C)C/C=C\CO.C=O
reaction energy: 61 ± 2 kJ/mol
barrier: 289 ± 2 kJ/mol

reactant: C=C(C)C[C@@H]1CO[C@@H]1CO
product: C=C(C)CC(=C)C(O)CO
reaction energy: -45 ± 2 kJ/mol
barrier: 406 ± 2 kJ/mol